Addition, calculated (gas phase, no zero-point energy; relative to separate molecules; closed-shell steps only; machine-learned potential)

barrier, reaction energy in kcal/mol
C=CC(=C)C.N#CCCC(=O)Cl → C=C(C)CCO/C(Cl)=C\CC#N: 45 ± 1, 7 ± 1
C1=CNNCN1.S=C1CNCS1 → S[C@]1([C@H]2C=NNCN2)CNCS1: 27 ± 1, -19 ± 1
C=C/C=C/OC.O=C(Cl)CCO → COC/C=C\CC(O)CC(=O)Cl: 55 ± 2, -19 ± 1
C#CC(=N)OC.CC1C=CNO1 → C#C[C@](N)(OC)[C@@H]1C=NO[C@H]1C: 26 ± 1, -27 ± 1
C1=CCC=C1.C=CCC(=O)Cl → C=C/C=C(/Cl)OC1C=CCC1: 31 ± 1, 2 ± 1
C=P.O=C(Cl)CCCO → C=POC(Cl)CCCO: 48 ± 1, -19 ± 1
C/C(F)=C/S.CN/C=C/CF → CNCC(CF)S/C=C(/C)F: 62 ± 1, -16 ± 1
Cl.O=C(Cl)Cc1cccs1 → OC(Cl)(Cl)Cc1cccs1: 33 ± 1, -1 ± 1
C=CC(=C)C.N#CCC(=O)Cl → C=C=C(C)CC(=N)CC(=O)Cl: 43 ± 1, 2 ± 1
BO.O=C(Cl)CBr → BOC(O)(Cl)CBr: 43 ± 1, -3 ± 1
CC(=O)CC(=O)Cl.CN → CC(O)(CN)CC(=O)Cl: 74 ± 1, -17 ± 1
C=P.O=CCC(=O)Cl → O=C/C=C(\Cl)OCP: 37 ± 1, 2 ± 1
C/N=C/CON.FC1NC1=S → CN(CCON)SC1=NC1F: 38 ± 1, -10 ± 1
C1=NCPC1.N=C1C=CC1O → OC1=CC=C1NC1CPCN1: 50 ± 1, 22 ± 1
C#N.C=CCC(=O)Cl → N=CC/C=C/C(=O)Cl: 33 ± 1, -11 ± 1
O=C(Cl)Cc1ccc(C(F)(F)F)cc1.P → O=C(Cl)C[C@@H]1C=C[C@](P)(C(F)(F)F)C=C1: 55 ± 1, 10 ± 1
C=P.CC(C)CC(=O)Cl → CC(C)/C=C(/Cl)OCP: 40 ± 1, 7 ± 1
C=CC=C.O=C(Cl)CC1CC1 → C/C=C\C[C@H]1C[C@H]1CC(=O)Cl: 60 ± 1, -22 ± 1
C=C=C(F)NN.N=C=C/N=C/N → C=C(/C(F)=N\N)C(C=N)/N=C/N: 34 ± 1, -58 ± 1
C#CCC(=O)Cl.CN → C#CCC(O)(Cl)NC: 26 ± 1, -9 ± 1
C=CC(=C)C.COCCC(=O)Cl → C=CC(=C)CC(O)(Cl)CCOC: 38 ± 1, -6 ± 1
CC(=O)CCC(=O)Cl.N → CC(=O)CCC(N)(O)Cl: 35 ± 1, -4 ± 1
CC1(NO)NO1.NC(C=O)CO → C[C@]1(N(O)[C@H](O)[C@@H](N)CO)NO1: 33 ± 1, -15 ± 1
Cc1ccc(CC(=O)Cl)cc1.O=[O+][O-] → Cc1ccc(CC(=O)Cl)c(OOO)c1: 32 ± 2, -45 ± 1
O=C(Cl)CCO.Oc1ccccc1 → O=C1C=CC=C[C@H]1[C@](O)(Cl)CCO: 30 ± 1, 8 ± 1